Calculated reactions (gas phase, electronic energies; relative to separate molecules; closed-shell steps only; machine-learned potential)

CCC(O)(C=O)CCl
1. CCC(Cl)(C=O)CO; barrier 56.8 ± 0.6 kcal/mol
2. CCCC(=O)C=O.Cl; barrier 62.5 ± 0.6 kcal/mol  (loss of hydrogen chloride)
3. CCC(=O)CCl.[C-]#[O+].[H][H]; barrier 67.7 ± 0.6 kcal/mol
4. CC/C(C=O)=C/Cl.O; barrier 75.4 ± 0.6 kcal/mol  (loss of water)
5. C/C=C(/C=O)CCl.O; barrier 75.4 ± 0.6 kcal/mol  (loss of water)

---

[BH3-][O+]=C=C(C)CCO
1. BO/C=C(/C)CCO; barrier 12.8 ± 0.6 kcal/mol  ([1,3] hydrogen shift)
2. [BH3-][OH+]C1=C(C)CCO1; barrier 33.0 ± 0.6 kcal/mol
3. [BH3-]OC1=[O+]CCC1C; barrier 47.7 ± 0.6 kcal/mol
4. [BH3-]/[O+]=C\C(=C)CCO; barrier 64.4 ± 0.6 kcal/mol  ([1,3] hydrogen shift)

---

C/N=C1/CCN1C
1. C=C=NC.C=NC; barrier 75.8 ± 0.5 kcal/mol  (retro-[2+2] cycloaddition)
2. CNC1=CCN1C; barrier 82.3 ± 0.5 kcal/mol  ([1,3] hydrogen shift)

---

CC1=NOCO1.COn1oc(S)nc1=S
1. CC1=[NH+]OCO1.COn1oc(=S)nc1[S-]; barrier -1.0 ± 1.1 kcal/mol  (hydrogen transfer between molecules)
2. COn1oc(SC2(C)NOCO2)nc1=S; barrier 60.0 ± 1.1 kcal/mol  (addition)

---

C#CC#CN.CN1NC1O
1. C#CC=C=N.CN(N)C=O; barrier 20.2 ± 0.7 kcal/mol
2. CN1NC1OC=C=C=CN; barrier 61.9 ± 0.7 kcal/mol  (addition)

---

C/C=C(\C#N)CC(C)N
1. C=C(C#N)CC.CC=N; barrier 53.6 ± 0.6 kcal/mol
2. C/C=C(C#N)/C=C/C.N; barrier 63.5 ± 0.6 kcal/mol  (loss of ammonia)
3. C/C=C1/CC(C)NC1=N; barrier 69.0 ± 0.6 kcal/mol
4. C=CC/C(C#N)=C/C.N; barrier 72.4 ± 0.6 kcal/mol  (loss of ammonia)
5. C[C@@H]1C[C@H](N)C[C@H]1C#N; barrier 105.0 ± 0.6 kcal/mol